Calculated reactions, lowest barriers found (gas phase, electronic energies; relative to separate molecules; products apart, ions in contact; closed-shell steps only)

# C=CNN.C=N/C=C/BC
→ CB[C@@H]1C=NCC[C@H]1NN: barrier 13.6 ± 0.7 kcal/mol, ΔE -34.3 ± 0.7 kcal/mol  ([4+2] cycloaddition)

---

# COC(C)(C)/N=C/S
→ COC(C)(C)NC=S: barrier 28.3 ± 0.6 kcal/mol, ΔE -9.8 ± 0.6 kcal/mol  ([1,3] hydrogen shift)
→ C=O.CC(C)=NCS: barrier 49.5 ± 0.6 kcal/mol, ΔE +16.9 ± 0.6 kcal/mol  (loss of formaldehyde)
→ C=C(C)/N=C/S.CO: barrier 62.6 ± 0.6 kcal/mol, ΔE +19.6 ± 0.6 kcal/mol  (loss of methanol)
→ C=C(C)OC.N=CS: barrier 68.2 ± 0.6 kcal/mol, ΔE +20.4 ± 0.6 kcal/mol

---

# CC(=O)[N+](C)(C)/C=C/CO
→ C=C[N+](C)(C)C(C)=O.C=O: barrier 91.6 ± 0.7 kcal/mol, ΔE +12.8 ± 0.7 kcal/mol  (loss of formaldehyde)
→ CC1(O)C[N+]1(C)/C=C/CO: barrier 92.5 ± 2.1 kcal/mol, ΔE +12.6 ± 0.7 kcal/mol

---

# C=C(CCO)B([O-])O
→ C=C1CCO[B-]1(O)O: barrier 20.5 ± 0.6 kcal/mol, ΔE +0.2 ± 0.6 kcal/mol
→ C=CCCO.O=B[O-]: barrier 47.5 ± 0.6 kcal/mol, ΔE -5.7 ± 0.6 kcal/mol
→ C=CCCOB([O-])O: barrier 71.7 ± 0.6 kcal/mol, ΔE -9.8 ± 0.6 kcal/mol
→ C=C1OCC[B-]1(O)O: barrier 72.9 ± 0.6 kcal/mol, ΔE +22.7 ± 0.6 kcal/mol
→ C=C(C[CH-]O)B(O)O: barrier 74.3 ± 0.6 kcal/mol, ΔE +56.1 ± 0.6 kcal/mol
→ C=CC(=C)B([O-])O.O: barrier 83.2 ± 0.6 kcal/mol, ΔE +15.5 ± 0.6 kcal/mol  (loss of water)

---

# C=CCONC.CC(N=N)ON
→ CNOCC(C)N/N=C(\C)ON: barrier 33.0 ± 0.8 kcal/mol, ΔE -34.0 ± 0.8 kcal/mol  (addition)
→ CNOCCCN/N=C(\C)ON: barrier 34.5 ± 0.8 kcal/mol, ΔE -30.2 ± 0.8 kcal/mol  (addition)

---

# C=CNC(=O)B(C)CC
→ CC/[B-](C)=C1/[NH+]=CCO1: barrier 48.1 ± 0.6 kcal/mol, ΔE +32.1 ± 0.6 kcal/mol  (ring closure (ring of 5))
→ C#C.CCB(C)C(=N)O: barrier 73.7 ± 0.6 kcal/mol, ΔE +46.0 ± 0.6 kcal/mol  (loss of acetylene)
→ C/C=N/C(=O)B(C)CC: barrier 74.6 ± 0.6 kcal/mol, ΔE +4.4 ± 0.6 kcal/mol  ([1,3] hydrogen shift)
→ C=CN=C=O.CBCC: barrier 77.7 ± 0.7 kcal/mol, ΔE +23.8 ± 0.6 kcal/mol
→ C/C=N\C(=O)B(C)CC: barrier 80.5 ± 0.7 kcal/mol, ΔE +6.5 ± 0.6 kcal/mol
→ C=CN(C#[O+])[BH-](C)CC: barrier 81.0 ± 0.6 kcal/mol, ΔE +18.3 ± 0.6 kcal/mol

---

# C/N=C1\OCCC1O
→ O=CCCO.[C-]#[N+]C: barrier 62.2 ± 0.6 kcal/mol, ΔE +33.5 ± 0.6 kcal/mol
→ C=CC(O)C(=O)NC: barrier 76.3 ± 2.1 kcal/mol, ΔE -5.7 ± 0.6 kcal/mol
→ CNC1=C(O)CCO1: barrier 79.4 ± 0.6 kcal/mol, ΔE +15.1 ± 0.6 kcal/mol  ([1,3] hydrogen shift)
→ C/N=C/C(O)CC=O: barrier 87.0 ± 0.6 kcal/mol, ΔE +9.5 ± 0.6 kcal/mol
→ CN=C=C(O)CCO: barrier 87.8 ± 0.6 kcal/mol, ΔE +36.0 ± 0.6 kcal/mol

---

# C=CC(C)CSC(C)C
→ C[C@@H]1CSC(C)(C)[C@H]1C: barrier 82.5 ± 0.7 kcal/mol, ΔE -23.0 ± 0.6 kcal/mol
→ C=C.C=CCSC(C)C: barrier 83.9 ± 2.1 kcal/mol, ΔE +25.6 ± 0.6 kcal/mol  (loss of ethylene)
→ CC1CCC(C)(C)SC1: barrier 93.8 ± 0.8 kcal/mol, ΔE -24.4 ± 0.6 kcal/mol
→ C[C@@H]1CCC[C@@H](C)SC1: barrier 97.5 ± 0.7 kcal/mol, ΔE -17.4 ± 0.6 kcal/mol